Easiest reactions found, calculated (electronic energies, gas phase; reactants and products apart; closed-shell steps only)

**O=C1CC2=CCSC1O2**

| product | barrier (kcal/mol) | reaction energy (kcal/mol) | kind |
|---|---|---|---|
| C=CC(=O)CC(=O)C=S | 26.8 ± 0.7 | -7.0 ± 0.7 |  |
| O[C@]12C[C@]13C=CS[C@H]2O3 | 53.6 ± 0.6 | +35.6 ± 0.6 |  |
| OC1=C2OC(=CCS2)C1 | 80.2 ± 0.6 | +35.5 ± 0.7 | [1,3] hydrogen shift |

**C=CO.N#CCC1CO1**

| product | barrier (kcal/mol) | reaction energy (kcal/mol) | kind |
|---|---|---|---|
| N=C(CC=O)CC1CO1 | 22.9 ± 0.6 | -14.6 ± 0.6 | addition |
| C[C@H](O)N=C=C[C@@H]1CO1 | 38.9 ± 0.6 | +3.4 ± 0.6 | addition |
| OCCN=C=CC1CO1 | 52.0 ± 0.7 | +9.2 ± 0.6 | addition |
| C=COC(=N)CC1CO1 | 54.1 ± 0.6 | -8.8 ± 0.6 | addition |

**CN(S)OC#N**

| product | barrier (kcal/mol) | reaction energy (kcal/mol) | kind |
|---|---|---|---|
| C=NS.N=C=O | 9.5 ± 0.4 | -46.5 ± 0.4 | loss of isocyanic acid |

**C#[N+][O-].N#CCCN**

| product | barrier (kcal/mol) | reaction energy (kcal/mol) | kind |
|---|---|---|---|
| NCCc1ncno1 | 14.7 ± 0.6 | -53.8 ± 0.6 | [3+2] cycloaddition |
| N#CCCN/C=N\O | 18.0 ± 0.6 | -34.5 ± 0.6 | addition |
| N#CC(/C=N\O)CN | 47.2 ± 0.6 | -30.2 ± 0.6 | addition |

**C=[N+]=[N-].N#CCOC(F)(F)F**

| product | barrier (kcal/mol) | reaction energy (kcal/mol) | kind |
|---|---|---|---|
| FC(F)(F)OCC1=NN=NC1 | 14.0 ± 0.8 | -16.8 ± 0.8 | [3+2] cycloaddition |
| FC(F)(F)OCC1=NCN=N1 | 18.5 ± 0.8 | -28.3 ± 0.8 | [3+2] cycloaddition |
| C=[N+]=NC(=[N-])COC(F)(F)F | 35.5 ± 0.9 | +34.1 ± 0.8 | addition |

**CS.N#CCCO**

| product | barrier (kcal/mol) | reaction energy (kcal/mol) | kind |
|---|---|---|---|
| CSC(=N)CCO | 47.7 ± 0.5 | -9.0 ± 0.5 | addition |
| CS.N=C=CCO | 72.8 ± 0.6 | +26.9 ± 0.5 | hydrogen shift, carried by another molecule |
| C/N=C(\S)CCO | 83.7 ± 0.5 | -7.3 ± 0.5 |  |

**B.N#CCc1ccc(C(F)(F)F)cc1**

| product | barrier (kcal/mol) | reaction energy (kcal/mol) | kind |
|---|---|---|---|
| BC1C=C(CC#N)CC=C1C(F)(F)F | 38.7 ± 1.0 | -2.8 ± 1.0 | addition |

**CC1=NC2CCN2[SiH2]1**

| product | barrier (kcal/mol) | reaction energy (kcal/mol) | kind |
|---|---|---|---|
| CC1N=CCC=N[SiH2]1 | 59.9 ± 0.6 | -4.5 ± 0.6 |  |
| C=C1NC2CCN2[SiH2]1 | 71.2 ± 0.6 | +8.7 ± 0.6 | [1,3] hydrogen shift |
| C=C.CC1=NC=N[SiH2]1 | 71.5 ± 0.6 | +16.2 ± 0.6 | retro-[2+2] cycloaddition |